Calculated reactions, lowest barriers found (electronic energies, gas phase)

From CC1C(=S)CSC1(C)C
- CC1=C(S)CSC1(C)C: reaction energy 0.1 ± 0.6 kcal/mol, barrier 50.7 ± 0.6 kcal/mol
- CC1=C([S-])C[SH+]C1(C)C: reaction energy 44.2 ± 0.6 kcal/mol, barrier 54.1 ± 0.6 kcal/mol  (hydrogen shift)
- C=C(C)SC/C(S)=C\C: reaction energy 25.1 ± 0.6 kcal/mol, barrier 58.3 ± 0.7 kcal/mol
- CC1C(S)=CSC1(C)C: reaction energy 1.0 ± 0.6 kcal/mol, barrier 60.2 ± 0.6 kcal/mol  ([1,3] hydrogen shift)
- C=C(C)C(C)C(=S)CS: reaction energy 19.8 ± 0.7 kcal/mol, barrier 66.6 ± 0.6 kcal/mol
- C=CC(C)(C)SCC=S: reaction energy 26.2 ± 0.6 kcal/mol, barrier 68.3 ± 2.1 kcal/mol
- CC(C)C(C)C(=S)C=S: reaction energy 19.2 ± 0.6 kcal/mol, barrier 72.4 ± 2.1 kcal/mol